Computed reactions, easiest found (gas phase, electronic energies; closed-shell steps only; machine-learned potential)

**CC#C/C=C(\Cl)C(C)=O**
→ C=C(O)/C(Cl)=C/C#CC: Ea = 287 ± 3 kJ/mol; energy change 44 ± 3 kJ/mol  ([1,3] hydrogen shift)
→ CC#CCC1(Cl)CC1=O: Ea = 320 ± 9 kJ/mol; energy change 132 ± 3 kJ/mol
→ C=C=C=CC(Cl)C(C)=O: Ea = 325 ± 3 kJ/mol; energy change 70 ± 3 kJ/mol  ([1,5] hydrogen shift)
→ CC=C=CC1(Cl)CC1=O: Ea = 368 ± 3 kJ/mol; energy change 139 ± 3 kJ/mol